Calculated reaction path (electronic energies, gas phase; ±1.3 kcal/mol)

C[C@@H](N)[C@H](O)C(=S)Br → CC=N.O/C=C(\S)Br

16
reactant, positions in Å
C 0.54 1.53 -1.01
C -0.31 0.35 -0.56
N -0.13 -0.75 -1.48
C 0.08 -0.01 0.91
O 1.42 -0.42 0.97
C -0.86 -1.05 1.47
S -0.50 -2.59 1.70
Br -2.59 -0.35 1.80
H 0.26 1.80 -2.02
H 1.59 1.26 -0.99
H 0.39 2.38 -0.35
H -1.36 0.63 -0.56
H -0.71 -1.55 -1.25
H 0.83 -1.06 -1.47
H -0.04 0.89 1.52
H 1.42 -1.37 1.14

16
transition state, 25 kcal/mol above the reactant
C 0.08 1.37 -1.61
C -0.52 0.09 -1.16
N 0.05 -1.06 -1.23
C 0.42 0.16 1.73
O 1.67 -0.28 1.42
C -0.64 -0.66 1.72
S -0.53 -2.33 1.26
Br -2.33 0.12 2.14
H -0.42 1.70 -2.52
H 1.14 1.27 -1.79
H -0.09 2.14 -0.86
H -1.52 0.10 -0.74
H -0.26 -1.85 -0.31
H 1.02 -1.04 -1.55
H 0.38 1.21 1.98
H 1.59 -1.24 1.35

16
product, 18 kcal/mol relative to the reactant
C -0.13 1.45 -1.76
C -0.66 0.08 -1.46
N -0.05 -1.02 -1.60
C 0.65 0.11 1.99
O 1.91 -0.35 1.86
C -0.45 -0.63 1.82
S -0.36 -2.35 1.47
Br -2.14 0.20 2.02
H -0.76 1.95 -2.50
H 0.89 1.40 -2.13
H -0.15 2.06 -0.85
H -1.68 0.04 -1.07
H -0.39 -2.21 0.12
H 0.89 -0.87 -1.96
H 0.61 1.16 2.25
H 1.84 -1.30 1.65

Bond lengths, start to saddle to product (Å; atoms in order): C2–C4 1.56, 3.04, 3.69; N3–H13 1.01, 1.26, 2.11; S7–H13 3.14, 1.66, 1.35


C/C(O)=C1/CON1S → C/C(O)=C(/C[O-])N=[SH+] (ring opening)

15
reactant, positions in Å
C -0.15 -0.48 1.88
C -0.74 -0.10 0.56
O -2.10 0.11 0.51
C -0.07 0.00 -0.58
C -0.37 0.29 -2.01
O 1.04 0.10 -2.31
N 1.33 -0.25 -0.88
S 2.40 0.91 -0.18
H 0.91 -0.67 1.78
H -0.29 0.33 2.60
H -0.64 -1.37 2.26
H -2.44 0.11 1.40
H -0.70 1.30 -2.24
H -0.99 -0.44 -2.52
H 3.48 0.13 -0.26

15
transition state, 18 kcal/mol above the reactant
C -0.12 0.01 1.93
C -0.60 -0.02 0.52
O -1.96 0.11 0.36
C 0.09 -0.15 -0.65
C -0.47 0.16 -2.01
O 0.62 0.90 -2.49
N 1.41 -0.39 -0.93
S 2.58 -0.23 0.23
H 0.90 -0.32 2.04
H -0.20 1.03 2.34
H -0.75 -0.64 2.54
H -2.36 0.26 1.22
H -1.37 0.76 -1.96
H -0.65 -0.75 -2.60
H 3.55 -0.77 -0.52

15
product, 12 kcal/mol relative to the reactant
C 0.06 0.49 1.83
C -0.46 0.30 0.45
O -1.74 0.72 0.24
C 0.18 -0.24 -0.66
C -0.49 -0.06 -2.01
O -0.57 1.23 -2.46
N 1.33 -0.89 -0.75
S 2.20 -1.34 0.61
H 1.15 0.54 1.85
H -0.32 1.43 2.24
H -0.25 -0.32 2.50
H -2.05 1.21 1.01
H -1.53 -0.43 -1.98
H 0.02 -0.69 -2.75
H 3.14 -1.99 -0.08

Changing bonds at start, saddle and product (Å; atoms numbered as listed): O6–N7 1.49, 2.18, 3.31